Computed barriers and reaction energies (gas phase, electronic energies; relative to separate molecules; ±0.9 kcal/mol)

CO[CH:4]=[CH2:3].Cl[SiH2]Oc1c[cH:2]cc[cH:1]1 → CO[C@H:4]1[C@@H:1]2C=C[C@@H:2](C=C2O[SiH2]Cl)[CH2:3]1 ([4+2] cycloaddition): formed C1-C4, C2-C3; Ea = 37.5 kcal/mol, reaction energy +3.0 kcal/mol

CO[CH:4]=[CH2:3].Cl[SiH2]O[c:1]1cc[cH:2]cc1 → CO[C@@H:4]1[C@@:1]2(O[SiH2]Cl)C=C[C@H:2](C=C2)[CH2:3]1 ([4+2] cycloaddition): formed C1-C4, C2-C3; Ea = 40.8 kcal/mol, reaction energy +3.0 kcal/mol

CO[CH:4]=[CH2:3].Cl[SiH2]Oc1c[cH:2]cc[cH:1]1 → CO[C@H:4]1[C@H:2]2C=C[C@H:1](C(O[SiH2]Cl)=C2)[CH2:3]1 ([4+2] cycloaddition): formed C1-C3, C2-C4; Ea = 42.0 kcal/mol, reaction energy +3.6 kcal/mol

CO[CH:3]=[CH2:2].Cl[SiH2:1]Oc1ccccc1 → CO[C@@H:3]([Si@H:1](Cl)Oc1ccccc1)[CH3:2] (addition): broken Si1-H4; formed Si1-C3, H4-C2; Ea = 55.0 kcal/mol, reaction energy -25.9 kcal/mol

CO[CH:6]=[CH2:5].Cl[SiH2:1][O:2]c1cc[cH:4]c[cH:3]1 → CO[C@@H:6]([C@@H:4]1C=CC(=[O:2])[C:3]([SiH2:1]Cl)=C1)[CH3:5] (two become one): broken Si1-O2, C3-H7; formed Si1-C3, C4-C6, H7-C5; Ea = 79.0 kcal/mol, reaction energy +14.4 kcal/mol